Calculated start, saddle point and product (gas phase, electronic energies; ±0.5 kcal/mol)

C=C(F)C(S)(Cl)CCl → C=C(F)C(=S)CCl.Cl (loss of hydrogen chloride)

Reactant (Å):
C 0.8 1.0 -1.8
C 0.8 0.5 -0.5
F 1.8 0.9 0.3
C -0.1 -0.5 0.1
S -1.5 -0.9 -1.0
Cl 0.9 -2.0 0.4
C -0.5 -0.1 1.5
Cl -1.4 1.4 1.5
H 1.5 1.8 -2.1
H 0.0 0.7 -2.4
H -1.8 -2.0 -0.3
H -1.1 -0.9 2.0
H 0.4 0.0 2.1

Transition state (Å), 39.2 kcal/mol above it:
C 0.9 0.9 -1.9
C 0.7 0.8 -0.6
F 1.4 1.5 0.3
C -0.3 -0.1 0.0
S -1.5 -0.7 -0.9
Cl 0.3 -2.6 0.5
C -0.5 -0.1 1.5
Cl -1.3 1.5 1.9
H 1.7 1.5 -2.2
H 0.4 0.3 -2.6
H -1.2 -2.0 -0.2
H -1.1 -0.9 1.9
H 0.5 -0.1 2.0

Product (Å), at +6.1 kcal/mol:
C 0.3 1.6 -2.0
C 0.6 1.2 -0.8
F 1.4 1.9 0.0
C 0.0 -0.1 -0.2
S -0.8 -1.2 -1.0
Cl -1.4 -3.7 1.6
C 0.3 -0.2 1.3
Cl -0.8 0.9 2.2
H 0.8 2.5 -2.3
H -0.3 1.1 -2.7
H -1.3 -2.9 0.6
H -0.0 -1.2 1.6
H 1.3 0.0 1.6

Bond lengths, start to saddle to product (Å; atoms in order): C4-Cl6 1.81, 2.66, 4.30; S5-H11 1.34, 1.46, 2.41; Cl6-H11 2.83, 1.85, 1.29


C#CC/N=C(/[O-])F → O=C=NC/[C-]=C\F ([1,5] shift of a group)

Reactant (Å):
C -0.6 0.3 -0.5
N 0.3 -0.6 -1.1
C 1.6 -0.4 -0.9
O 2.6 -0.9 -1.3
C -0.9 -0.2 0.9
C -1.2 -0.5 2.0
H -1.5 0.3 -1.0
H -0.3 1.3 -0.4
H -1.4 -0.9 3.0
F 1.9 0.7 0.0

Transition state (Å), 29.9 kcal/mol above it:
C -0.8 0.5 -0.7
N 0.3 -0.2 -1.3
C 1.4 -0.6 -0.9
O 2.4 -1.2 -0.9
C -1.1 0.1 0.7
C -0.6 -0.2 1.7
H -1.7 0.3 -1.4
H -0.7 1.5 -0.7
H -0.4 -0.5 2.7
F 1.5 -0.3 1.5

Product (Å), at +22.8 kcal/mol:
C -0.8 0.5 -0.6
N 0.5 0.1 -1.3
C 1.5 -0.5 -1.1
O 2.6 -1.1 -1.0
C -1.1 0.2 0.8
C -0.4 -0.3 1.7
H -1.5 0.1 -1.3
H -0.8 1.6 -0.8
H -0.6 -0.5 2.7
F 1.0 -0.8 1.5

Changing bonds at start, saddle and product (Å; atoms numbered as listed): C3-F10 1.45, 2.48, 2.62; C6-F10 3.89, 2.09, 1.45